Calculated relative energies of isomers, kcal/mol (gas phase, electronic energies; best shapes found; from a machine-learned potential)

| isomer | energy |
|---|---|
| C=C1CCN(C)CC1(C)O | 0.0 |
| CN1CC[C@@H]2CO[C@]2(C)C1 | 11.9 ± 0.7 |
| C=C[C@@H]1CO[C@]1(C)CNC | 26.5 ± 0.7 |
| CN1CC[C-]2C[OH+]C2(C)C1 | 101.1 ± 0.7 |

| isomer | energy |
|---|---|
| C/N=C1\CCC(C)(C)C1 | 0.0 |
| C=NC(=C)CC(C)(C)C | 19.1 ± 0.6 |
| CC(C)(C)CC1=NCC1 | 19.7 ± 0.6 |
| C/N=C1/CC1C(C)(C)C | 36.6 ± 0.6 |
| C=C1C(C(C)(C)C)N1C | 40.1 ± 0.6 |
| [CH]NC(=C)CC(C)(C)C | 56.9 ± 0.6 |

| isomer | energy |
|---|---|
| C=CC(C)(C(=C)C)C(C)=N | 0.0 |
| C=CC1(C)C(C)=NC1(C)C | 0.8 ± 0.7 |
| C=CC(C)(C(=C)C)C(=C)N | 3.6 ± 0.7 |

| isomer | energy |
|---|---|
| CC[C@]1(O)C[C@@H]2C=N[C@@]1(N)N2 | 0.0 |
| C/C=C(\O)[C@@]1(N)N=C[C@@H](C)N1 | 6.5 ± 0.8 |
| C/C=C(O)/C(N)=N\CC(C)=N | 10.1 ± 0.8 |
| C/C=C(\O)C(=N)/N=C\C(C)N | 13.9 ± 0.8 |

| isomer | energy |
|---|---|
| CO/C(=C\O)CC=O | 0.0 |
| CO[C@@]1(C=O)C[C@@H]1O | 8.8 ± 0.3 |
| CO[C@@]12C[C@@H]1O[C@H]2O | 29.0 ± 0.3 |
| C[OH+][C-]1CC1OC=O | 77.8 ± 0.3 |

| isomer | energy |
|---|---|
| CC1=NC=CNP1 | 0.0 |
| CC1=PNCC=N1 | 1.1 ± 0.5 |
| C=C1NC=CNP1 | 5.9 ± 0.5 |
| C[C@@H]1N=C[C@@H]2NP12 | 9.8 ± 0.5 |
| C=C1N=CCNP1 | 10.1 ± 0.5 |
| CC1N=CC=NP1 | 10.2 ± 0.5 |

| isomer | energy |
|---|---|
| C=N/C=C/C(C)=S | 0.0 |
| C=N/C=C\C(C)=S | 1.9 ± 0.5 |
| C=N/C=C\C(=C)S | 6.0 ± 0.5 |
| C/C(S)=C1/C=NC1 | 11.0 ± 0.5 |
| CC#C/C=N\CS | 18.4 ± 0.5 |
| C=NC=C=C(C)S | 20.8 ± 0.5 |
| C=NCC1=C(C)S1 | 34.5 ± 0.5 |
| C=[NH+]C=C=C(C)[S-] | 46.1 ± 0.5 |
| C=C(S)C1=CN1C | 59.2 ± 0.5 |

| isomer | energy |
|---|---|
| C[C@@H]1C[C@H](CF)CN1 | 0.0 |
| CNC(C)C/C=C\F | 17.2 ± 0.6 |
| C[C@@H]1C[C@H](CF)N1C | 18.6 ± 0.6 |

| isomer | energy |
|---|---|
| C/C=C(/SC)C(C)=O | 0.0 |
| CSC1=C(C)OCC1 | 0.1 ± 0.6 |
| C=C=C(CCO)SC | 27.6 ± 0.6 |
| CSC1=C(C)[OH+]C[CH-]1 | 79.5 ± 0.6 |

| isomer | energy |
|---|---|
| CC1(C)CC=CC(F)O1 | 0.0 |
| C=C[C@@H]1[C@@H](F)OC1(C)C | 18.9 ± 0.6 |
| C=C(C)OC(F)/C=C/C | 22.7 ± 0.6 |
| C=C(C)OC(F)/C=C\C | 23.1 ± 0.6 |